Computed reactions, easiest found (gas phase, no zero-point energy; products apart; closed-shell steps only; machine-learned potential, ±0.03 eV)

# NC[C@H]1CC[C@@H](CCO)C1
* C=C[C@@H]1CC[C@H](CN)C1.O, barrier 3.10 eV   ΔE = +0.50 eV